[1,3] shift of a group, calculated reaction energy and barrier (gas phase, electronic energies; closed-shell steps only)

reaction energy, barrier in kcal/mol
CSC(=O)C1CC1 → COC(=S)C1CC1: 14 ± 1, 64 ± 1
C=NC(C)(C)C(=C)C → C=NCC(C)=C(C)C: 1 ± 1, 62 ± 2
N#CC1=CSCC1 → N#CC1(C=S)CC1: 25 ± 1, 65 ± 2
CSC(F)=C=C(Cl)SC → CS/C(Cl)=C(/C)C(F)=S: -24 ± 1, 66 ± 1
C=N[C@@]1(C)NC[C@H]1C → CC1=NCNCC1C: -23 ± 1, 60 ± 2
O=C(C(F)F)C1CC1 → FC(F)C1=CCCO1: -3 ± 1, 55 ± 1
O=C(CCl)C1CC1 → ClCC1=CCCO1: -3 ± 1, 55 ± 1
O=C(S)C1CC1 → SC1=CCCO1: 6 ± 1, 58 ± 1
O=CC(O)(ON=S)C1CC1 → O=CC(O)(SN=O)C1CC1: -7 ± 1, 33 ± 1
O=C(C1CC1)C(F)(F)F → FC(F)(F)C1=CCCO1: -4 ± 1, 54 ± 1